Calculated reactions, lowest barriers found (gas phase, no zero-point energy; reactants and products apart; closed-shell steps only)

# C#CPNOC.N#CC1CN=N1

| product | barrier (kcal/mol) | reaction energy (kcal/mol) |
|---|---|---|
| CONP/C=C/N1CC(C#N)=N1 | 34.9 ± 0.8 | -38.1 ± 0.8 |
| CONP/C=C/N1N=CC1C#N | 35.4 ± 0.8 | -34.9 ± 0.8 |

* * *

# C=C(C)N(C)CCN=S

| product | barrier (kcal/mol) | reaction energy (kcal/mol) |
|---|---|---|
| C=C1CSNCCN1C | 23.9 ± 2.1 | -26.3 ± 2.1 |
| C=C(C)N(C)C/C=[NH+]/[S-] | 46.9 ± 2.1 | -12.1 ± 2.1 |
| C=C(C)/[N+](C)=C/CN[S-] | 49.3 ± 2.1 | 9.3 ± 2.1 |
| C=C(C)N(C)C/C=N/S | 52.1 ± 2.1 | -16.8 ± 2.1 |
| C=NC.C=NSC(=C)C | 54.8 ± 2.1 | 4.4 ± 2.1 |
| C=C(C)N(C)C/C=N\S | 55.0 ± 2.1 | -16.5 ± 2.1 |

* * *

# CCCC1(C)OC1=N

| product | barrier (kcal/mol) | reaction energy (kcal/mol) |
|---|---|---|
| CCCC(C)=O.[C-]#[NH+] | 35.7 ± 0.6 | 3.6 ± 0.6 |

* * *

# B[C@@H]1C[C@@H]1Cl

| product | barrier (kcal/mol) | reaction energy (kcal/mol) |
|---|---|---|
| BC/C=C\Cl | 29.8 ± 0.4 | -4.6 ± 0.3 |
| BCl.C1=CC1 | 34.2 ± 0.4 | 25.9 ± 0.4 |
| B=CC(C)Cl | 42.2 ± 0.4 | 8.7 ± 0.4 |
| B=CCCCl | 43.1 ± 0.4 | 10.6 ± 0.4 |
| ClC1CBC1 | 48.6 ± 0.4 | -10.3 ± 0.3 |
| B/C=C\CCl | 53.2 ± 2.1 | -6.5 ± 0.3 |

* * *

# O=C1C=C2CC2N1

| product | barrier (kcal/mol) | reaction energy (kcal/mol) |
|---|---|---|
| C=C1C=[NH+]C([O-])=C1 | 3.3 ± 0.5 | -22.2 ± 0.5 |
| C=C1C=CC(=O)N1 | 47.3 ± 0.5 | -53.3 ± 0.5 |

* * *

# CP1OCCS1

| product | barrier (kcal/mol) | reaction energy (kcal/mol) |
|---|---|---|
| C=PSCCO | 62.2 ± 0.4 | 31.0 ± 0.4 |
| C=POCCS | 63.5 ± 0.4 | 32.7 ± 0.4 |
| C=CS[PH](C)=O | 64.5 ± 0.4 | 3.1 ± 0.4 |
| C=CSP(C)O | 70.0 ± 0.5 | 7.2 ± 0.4 |
| CC=O.CP=S | 71.2 ± 0.5 | 32.1 ± 0.4 |
| C=COP(C)S | 73.6 ± 2.1 | 13.8 ± 0.4 |

* * *

# O[C@@H](CS)[C@H]1NS1

| product | barrier (kcal/mol) | reaction energy (kcal/mol) |
|---|---|---|
| N=C(S)C(O)CS | 51.5 ± 2.1 | -21.0 ± 0.5 |
| O.S/C=C/C1NS1 | 72.4 ± 0.5 | 14.2 ± 0.5 |
| O.SC/C=C1/NS1 | 83.6 ± 0.5 | 22.0 ± 0.5 |

* * *

# C=C=C=C1S[C@@H](C)[C@@H](F)C1=O

| product | barrier (kcal/mol) | reaction energy (kcal/mol) |
|---|---|---|
| C=C=CC(=S)C(=O)C(F)C=C | 66.1 ± 0.8 | 13.6 ± 0.8 |
| C=C=CC1=[S+]C(C)C(F)=C1[O-] | 90.8 ± 2.1 | 15.6 ± 2.1 |

* * *

# C[C@@H](Cl)C(=O)[C@@](C)(O)/N=C\O

| product | barrier (kcal/mol) | reaction energy (kcal/mol) |
|---|---|---|
| C/C(=N\C=O)C(=O)C(C)Cl.O | 27.2 ± 0.8 | 14.8 ± 0.8 |
| CC(=O)C(=O)C(C)Cl.N=CO | 41.7 ± 0.8 | 15.5 ± 0.8 |
| C[C@@H](Cl)[C@]1(O)OC=N[C@]1(C)O | 47.0 ± 0.8 | -4.7 ± 0.8 |
| C[C@@H](Cl)C(=O)[C@@](C)(O)NC=O | 47.5 ± 0.8 | -8.2 ± 0.8 |
| C.CC(Cl)C(=O)/C(O)=N/C=O | 63.0 ± 0.8 | 10.7 ± 0.8 |
| C.CC(Cl)C(=O)/C(O)=N\C=O | 65.8 ± 0.8 | 16.4 ± 0.8 |

* * *

# C=C(/C=C/S)CC(Cl)PC

| product | barrier (kcal/mol) | reaction energy (kcal/mol) |
|---|---|---|
| CC1=C[C@@H](S)P(C)[C@@H](Cl)C1 | 42.2 ± 2.1 | -23.9 ± 0.7 |
| CP[C@@H](Cl)CC1=C[C@@H](S)C1 | 42.6 ± 0.7 | 9.8 ± 0.7 |
| CP1[C@@H](Cl)C[C@@]1(C)/C=C/S | 44.3 ± 2.1 | -4.3 ± 0.7 |
| C=C1C[C@@H](Cl)P(C)[C@@H]1CS | 48.7 ± 2.1 | -16.7 ± 0.7 |
| C=C(/C=C/S)C/C=P\C.Cl | 51.0 ± 0.7 | 17.6 ± 0.7 |
| C[C@@]1(/C=C/S)CP[C@H](Cl)C1 | 61.0 ± 2.1 | -12.2 ± 0.7 |
| CP1[C@@H](Cl)C[C@]1(C)/C=C/S | 81.8 ± 0.7 | -3.0 ± 0.7 |

* * *

# B/C=C/CNCC

| product | barrier (kcal/mol) | reaction energy (kcal/mol) |
|---|---|---|
| BCC=C.CC=N | 50.6 ± 0.5 | 15.3 ± 0.5 |
| C=CC1[BH2-][NH+]1CC | 61.1 ± 0.5 | -10.1 ± 0.5 |
| BC=C.C=NCC | 68.2 ± 2.1 | 21.8 ± 0.5 |
| B/C=C/CN.C=C | 71.5 ± 0.5 | 20.8 ± 0.5 |
| B/C=C/CN=C.C | 86.0 ± 2.1 | 19.6 ± 0.5 |

* * *

# CC1=CC(F)CO1

| product | barrier (kcal/mol) | reaction energy (kcal/mol) |
|---|---|---|
| Cc1ccco1.F | 45.5 ± 0.5 | -1.9 ± 0.5 |
| CC1(F)C=CCO1 | 49.1 ± 0.5 | -2.8 ± 0.5 |
| CC(=O)[C@@H]1C[C@@H]1F | 60.3 ± 0.5 | 11.2 ± 0.5 |
| CC(=O)/C=C(\C)F | 70.8 ± 0.5 | -3.9 ± 0.5 |
| C[C@@H]1O[C@@H]2[C@H](F)[C@@H]21 | 106.9 ± 2.1 | 42.4 ± 0.5 |